Computed reactions, easiest found (gas phase, no zero-point energy; closed-shell steps only; machine-learned potential, ±2 kJ/mol)

CNCN(N)CN

| product | barrier (kJ/mol) | reaction energy (kJ/mol) |
|---|---|---|
| CN[CH-]N([NH3+])CN | 288 | +280 |